Calculated relative energies of isomers, kcal/mol (electronic energies, gas phase; best shapes found; ±0.5 kcal/mol)

isomer,energy
CC1CC=CC1=S,0
CC1=C(S)C=CC1,4
CC1C=CC=C1S,7